Calculated reactions, lowest barriers found (gas phase, no zero-point energy; closed-shell steps only; machine-learned potential)

C[C@]1(C(=O)F)C[C@@H]1F
* C/C(F)=C(/C)C(=O)F, Ea = 2.68 ± 0.09 eV, reaction energy -0.55 ± 0.02 eV